Loss of ammonia, calculated barrier (gas phase, electronic energies; closed-shell steps only; ±0.6 kcal/mol)

(barrier; kcal/mol)
N[C@@]1(OCBr)N=CCC[C@H]1Cl>>ClC1CC=CN=C1OCBr.N  39
C[C@@]1(N)NC[C@@H](S)O1>>CC1=NCC(S)O1.N  56
N[C@@H]1O[C@@]1(O)S>>N.O=CC(=O)S  21
CC[C@@](N)(O)[C@H](C)N>>CCC(=O)C(C)N.N  37
C/C(CBr)=N/C(N)N(C)N>>C=NC(N)/N=C(/C)CBr.N  71
C#COC(F)C(C)(C)N>>C#COC(F)C(=C)C.N  73